Computed reactions, easiest found (gas phase, no zero-point energy; reactants and products apart; ±0.7 kcal/mol)

reactant: C=P.CC(=O)OC1C=CCC1
product: CPC1C=C(OC(C)=O)CC1
barrier: 20.2 kcal/mol
reaction energy: -28.1 kcal/mol

reactant: C=P.CC(=O)OC1C=CCC1
product: CC(=O)O[C@@H]1CC=C[C@H]1CP
barrier: 21.3 kcal/mol
reaction energy: -25.3 kcal/mol

reactant: C=P.CC(=O)OC1C=CCC1
product: C=P[C@@H]1CCC[C@@H]1OC(C)=O
barrier: 30.0 kcal/mol
reaction energy: -25.6 kcal/mol

reactant: C=P.CC(=O)OC1C=CCC1
product: C=P[C@@H]1CCC[C@H]1OC(C)=O
barrier: 30.7 kcal/mol
reaction energy: -26.1 kcal/mol

reactant: C=P.CC(=O)OC1C=CCC1
product: CP[C@@H]1C=C[C@@H](OC(C)=O)C1
barrier: 66.2 kcal/mol
reaction energy: -29.5 kcal/mol

---

reactant: C=P.O=C(O)C1C=CCC1
product: CPOC(=O)C1C=CCC1
barrier: 13.1 kcal/mol
reaction energy: -33.4 kcal/mol

reactant: C=P.O=C(O)C1C=CCC1
product: CPC1C=C(C(=O)O)CC1
barrier: 19.9 kcal/mol
reaction energy: -31.8 kcal/mol

reactant: C=P.O=C(O)C1C=CCC1
product: C=P[C@@H]1CCC[C@H]1C(=O)O
barrier: 29.6 kcal/mol
reaction energy: -26.0 kcal/mol

reactant: C=P.O=C(O)C1C=CCC1
product: O/C(OCP)=C1/C=CCC1
barrier: 37.2 kcal/mol
reaction energy: 10.1 kcal/mol

reactant: C=P.O=C(O)C1C=CCC1
product: C=PO[C@@H](O)[C@@H]1C=CCC1
barrier: 45.1 kcal/mol
reaction energy: -9.9 kcal/mol

---

reactant: C=P.C[Si](C)(C)C1C=CCC1
product: CPC1C=C([Si](C)(C)C)CC1
barrier: 14.1 kcal/mol
reaction energy: -33.1 kcal/mol

reactant: C=P.C[Si](C)(C)C1C=CCC1
product: C=P[C@@H]1CC[C@@H]([Si](C)(C)C)C1
barrier: 31.1 kcal/mol
reaction energy: -24.7 kcal/mol

reactant: C=P.C[Si](C)(C)C1C=CCC1
product: C=P[C@@H]1CCC[C@H]1[Si](C)(C)C
barrier: 32.0 kcal/mol
reaction energy: -25.3 kcal/mol

---

reactant: C=P.N#CCC1C=CCC1
product: N#CCC1=CC(CP)CC1
barrier: 21.9 kcal/mol
reaction energy: -25.4 kcal/mol

reactant: C=P.N#CCC1C=CCC1
product: CPC1C=C(CC#N)CC1
barrier: 22.2 kcal/mol
reaction energy: -30.5 kcal/mol

reactant: C=P.N#CCC1C=CCC1
product: C=P[C@@H]1CCC[C@H]1CC#N
barrier: 32.5 kcal/mol
reaction energy: -26.9 kcal/mol

reactant: C=P.N#CCC1C=CCC1
product: PCN=C=CC1C=CCC1
barrier: 36.8 kcal/mol
reaction energy: 8.6 kcal/mol

reactant: C=P.N#CCC1C=CCC1
product: C=P/N=C/CC1C=CCC1
barrier: 53.2 kcal/mol
reaction energy: -11.9 kcal/mol

---

reactant: C=P.CC(=O)CC1C=CCC1
product: CC(=O)CC1=CC(CP)CC1
barrier: 21.0 kcal/mol
reaction energy: -26.5 kcal/mol

---

reactant: C=P.N#Cc1ccc(C2C=CCC2)cc1
product: N#C[C@]12C=C[C@]([C@@H]3C=CCC3)(C=C1)CP2
barrier: 20.5 kcal/mol
reaction energy: -3.7 kcal/mol

---

reactant: C=P.ClCC1C=CCC1
product: CP[C@@H]1C=CC[C@H]1CCl
barrier: 16.6 kcal/mol
reaction energy: -30.2 kcal/mol

reactant: C=P.ClCC1C=CCC1
product: PCC1C=C(CCl)CC1
barrier: 21.8 kcal/mol
reaction energy: -26.0 kcal/mol

reactant: C=P.ClCC1C=CCC1
product: C=P[C@@H]1CCC[C@H]1CCl
barrier: 28.8 kcal/mol
reaction energy: -25.7 kcal/mol

---

reactant: C=P.CCC1C=CCC1
product: CCC1=CC(PC)CC1
barrier: 16.3 kcal/mol
reaction energy: -32.3 kcal/mol

reactant: C=P.CCC1C=CCC1
product: CC[C@@H]1CC=C[C@H]1PC
barrier: 16.5 kcal/mol
reaction energy: -30.1 kcal/mol

reactant: C=P.CCC1C=CCC1
product: CCC1=CC(CP)CC1
barrier: 20.7 kcal/mol
reaction energy: -27.5 kcal/mol

reactant: C=P.CCC1C=CCC1
product: C=P[C@@H]1CC[C@@H](CC)C1
barrier: 31.5 kcal/mol
reaction energy: -25.4 kcal/mol

---

reactant: C=P.Clc1ccc(C2C=CCC2)cc1
product: CP[C@@H]1C=CC[C@H]1c1ccc(Cl)cc1
barrier: 16.6 kcal/mol
reaction energy: -29.6 kcal/mol

reactant: C=P.Clc1ccc(C2C=CCC2)cc1
product: PCC1C=C(c2ccc(Cl)cc2)CC1
barrier: 20.9 kcal/mol
reaction energy: -29.5 kcal/mol

---

reactant: C=P.O=C(O)CC1C=CCC1
product: CPOC(=O)CC1C=CCC1
barrier: 13.0 kcal/mol
reaction energy: -33.2 kcal/mol

reactant: C=P.O=C(O)CC1C=CCC1
product: O=C(O)C[C@@H]1CC=C[C@H]1CP
barrier: 20.3 kcal/mol
reaction energy: -25.6 kcal/mol

reactant: C=P.O=C(O)CC1C=CCC1
product: CP[C@@H]1C=CC[C@H]1CC(=O)O
barrier: 21.5 kcal/mol
reaction energy: -29.9 kcal/mol

reactant: C=P.O=C(O)CC1C=CCC1
product: C=P[C@@H]1CCC[C@@H]1CC(=O)O
barrier: 28.5 kcal/mol
reaction energy: -25.3 kcal/mol

reactant: C=P.O=C(O)CC1C=CCC1
product: C=PO[C@@H](O)C[C@@H]1C=CCC1
barrier: 45.5 kcal/mol
reaction energy: -9.4 kcal/mol

---

reactant: C=P.COCC1C=CCC1
product: COC[C@@H]1CC=C[C@H]1PC
barrier: 16.6 kcal/mol
reaction energy: -30.6 kcal/mol

reactant: C=P.COCC1C=CCC1
product: C=P[C@@H]1CCC[C@H]1COC
barrier: 31.9 kcal/mol
reaction energy: -26.2 kcal/mol

---

reactant: OB(O)C1C=CCC1.P
product: OB(O)[C@@H]1CC[C@@H](P)C1
barrier: 43.8 kcal/mol
reaction energy: -22.5 kcal/mol

reactant: OB(O)C1C=CCC1.P
product: OB(O)[C@@H]1CCC[C@H]1P
barrier: 45.3 kcal/mol
reaction energy: -21.6 kcal/mol

reactant: OB(O)C1C=CCC1.P
product: OB(OP)C1C=CCC1.[H][H]
barrier: 72.3 kcal/mol
reaction energy: 8.4 kcal/mol